Easiest calculated reactions found for CSC=O, by partner (gas phase, electronic energies; relative to separate molecules; products in contact; machine-learned potential)

- ozone → C[S+]=O.O=CO[O-] (barrier 14.4 ± 1.2 kcal/mol, reaction energy -44.2 ± 1.2 kcal/mol)
- formic acid → CSC(O)OC=O (barrier 15.1 ± 0.5 kcal/mol, reaction energy -0.6 ± 0.5 kcal/mol)
- diazomethane → CSC1CN=NO1 (barrier 17.5 ± 0.5 kcal/mol, reaction energy -3.0 ± 0.5 kcal/mol)
- formonitrile oxide → CS/C=N\OC=O (barrier 18.3 ± 0.5 kcal/mol, reaction energy -33.0 ± 0.5 kcal/mol)
- vinyl alcohol → CSC(O)CC=O (barrier 21.6 ± 0.5 kcal/mol, reaction energy -15.8 ± 0.5 kcal/mol)
- hydrogen chloride → CSC(O)Cl (barrier 22.3 ± 0.4 kcal/mol, reaction energy -0.7 ± 0.4 kcal/mol)
- 1,3-butadiene → CSC1CC=CCO1 (barrier 34.0 ± 0.6 kcal/mol, reaction energy -16.5 ± 0.6 kcal/mol)
- hydrogen sulfide → CSC(O)S (barrier 36.9 ± 0.4 kcal/mol, reaction energy -2.4 ± 0.4 kcal/mol)
- ethanol → CCOC(O)SC (barrier 37.5 ± 0.5 kcal/mol, reaction energy -4.0 ± 0.5 kcal/mol)
- imidazole → CS[C@H]1O[C@H]2C=N[C@@H]1N2 (barrier 37.8 ± 0.6 kcal/mol, reaction energy 22.4 ± 0.6 kcal/mol)
- pyrrole → CS[C@H](O)[C@H]1C=CN=C1 (barrier 43.0 ± 0.7 kcal/mol, reaction energy 10.2 ± 0.6 kcal/mol)
- hydrogen cyanide → CSC(O)C#N (barrier 49.1 ± 0.4 kcal/mol, reaction energy -6.4 ± 0.4 kcal/mol)
- phosphine → CSC(O)P (barrier 50.1 ± 0.4 kcal/mol, reaction energy -5.2 ± 0.4 kcal/mol)